Lowest calculated barriers found (electronic energies, gas phase; products apart; closed-shell steps only)

C=CB1CCC1C

| product | barrier (kcal/mol) | reaction energy (kcal/mol) | kind |
|---|---|---|---|
| C=CBCCC=C | 27.8 ± 0.5 | 3.9 ± 0.5 |  |
| C=CBC/C=C/C | 38.1 ± 0.5 | 0.7 ± 0.5 |  |
| C=CBC(C)C=C | 42.1 ± 0.5 | 3.5 ± 0.5 |  |
| C[C@@H]1CCB2C[C@H]21 | 52.8 ± 0.6 | 10.5 ± 0.5 |  |


CC1=C(Br)[C@@H]2CN[C@@]1([SiH3])[C@H]2N

| product | barrier (kcal/mol) | reaction energy (kcal/mol) | kind |
|---|---|---|---|
| C=N.CC1=C([SiH3])C(N)C=C1Br | 35.0 ± 0.8 | 23.7 ± 0.8 | retro-[4+2] cycloaddition |
| CC1=C([SiH3])[C@@H](N)[C@@H](C=N)[C@@H]1Br | 65.2 ± 0.8 | -4.6 ± 0.8 |  |
| CC1=C(Br)[C@@H]2CN[SiH2][C@H]1[C@H]2N | 66.5 ± 0.8 | -34.4 ± 0.8 |  |
| C[C@]12[C@@H](Br)[C@@H]3CN1[C@@]2([SiH3])[C@H]3N | 91.5 ± 0.8 | -2.6 ± 0.8 |  |


CC1CN/C1=N/OC#CBr

| product | barrier (kcal/mol) | reaction energy (kcal/mol) | kind |
|---|---|---|---|
| CC1CN/C1=N/C(Br)=C=O | 17.5 ± 2.1 | -68.9 ± 0.7 | [1,3] shift of a group |


C=C[C@@]1(O)N[C@@H]1Br

| product | barrier (kcal/mol) | reaction energy (kcal/mol) | kind |
|---|---|---|---|
| Br.C=CC(=O)C=N | 22.7 ± 0.5 | -6.8 ± 0.5 | loss of hydrogen bromide |
| C=C[C-](O)/[NH+]=C\Br | 40.5 ± 2.1 | 17.6 ± 0.5 | ring opening |
| C/C=C(/O)C(=N)Br | 53.7 ± 0.5 | -18.3 ± 0.5 |  |
| C=C/C(O)=N\CBr | 66.6 ± 0.5 | -23.4 ± 0.5 |  |
| C[C@H]1O[C@@]12N[C@@H]2Br | 76.9 ± 0.5 | 20.1 ± 0.5 |  |


C#CC/C(=C\C)CCN

| product | barrier (kcal/mol) | reaction energy (kcal/mol) | kind |
|---|---|---|---|
| C/C=C(/CCN)C1C=C1 | 72.1 ± 0.7 | 20.9 ± 0.6 |  |
| C#CC/C(C)=C\C.C=N | 106.1 ± 0.6 | 21.4 ± 0.6 |  |


C=C1N=C[C@@H](S)[C@@H](F)C1=O

| product | barrier (kcal/mol) | reaction energy (kcal/mol) | kind |
|---|---|---|---|
| C=C1N=C[C@H]2S[C@]1(O)[C@@H]2F | 46.7 ± 2.1 | 8.1 ± 0.7 |  |
| C=C(/N=C\C=S)/C(O)=C/F | 48.4 ± 0.7 | 27.2 ± 0.7 |  |
| CC1=N[C@H]2S[C@H]2[C@@H](F)C1=O | 50.7 ± 0.7 | -3.4 ± 0.7 |  |
| OC1=C2CS[C@H](C=N2)[C@H]1F | 60.2 ± 2.1 | 34.0 ± 0.7 |  |
| CC1=NC=C(S)C(F)C1=O | 67.3 ± 0.7 | -2.8 ± 0.7 | [1,5] hydrogen shift |
| C=C(C=O)/N=C\C(S)=C/F | 71.0 ± 2.1 | 25.0 ± 0.7 |  |